Easiest reactions found, calculated (gas phase, electronic energies; reactants and products apart; closed-shell steps only)

Reactions of C=C[C@@H](OS)N(C)O[C@H](C)O
1. C=CC(OS)N(C)O.CC=O; reaction energy 15.4 ± 0.8 kcal/mol   barrier 50.3 ± 0.8 kcal/mol
2. C=CC(NC)OS.CC(=O)O; reaction energy -42.6 ± 0.8 kcal/mol   barrier 58.7 ± 2.2 kcal/mol
3. C=CC(N=C)OS.CC(O)O; reaction energy -15.6 ± 0.8 kcal/mol   barrier 61.6 ± 0.8 kcal/mol
4. C[C@H](O)ON(C)[C@H]1CCSO1; reaction energy -18.8 ± 0.8 kcal/mol   barrier 70.7 ± 0.8 kcal/mol
5. C[C@@H]1OCC[C@@H](OS)N(C)O1; reaction energy -6.4 ± 0.8 kcal/mol   barrier 74.4 ± 0.8 kcal/mol


Reactions of CC/C(F)=C(/SC)SCN
1. C=N.CCC(F)C(=S)SC; reaction energy 13.7 ± 0.7 kcal/mol   barrier 36.1 ± 0.7 kcal/mol
2. CCC(F)(CN)C(=S)SC; reaction energy -12.3 ± 0.7 kcal/mol   barrier 43.7 ± 0.7 kcal/mol
3. C=N.CC/C(F)=C(\S)SC; reaction energy 25.7 ± 0.7 kcal/mol   barrier 44.3 ± 0.7 kcal/mol
4. CC=C=C(SC)SCN.F; reaction energy 26.9 ± 0.7 kcal/mol   barrier 75.0 ± 0.7 kcal/mol


Reactions of ClC#C/N=C1\CCCS1
1. ClC=C=NC1=CCCS1; reaction energy -5.4 ± 0.6 kcal/mol   barrier 49.6 ± 0.6 kcal/mol
2. ClC=C=N[C@@]12C[C@@H]1CS2; reaction energy 21.4 ± 0.6 kcal/mol   barrier 77.7 ± 0.6 kcal/mol
3. C=CC/C(S)=N\C#CCl; reaction energy 21.6 ± 0.6 kcal/mol   barrier 78.3 ± 2.1 kcal/mol
4. ClC=C=N[C@@]12CC[C@@H]1S2; reaction energy 18.2 ± 0.6 kcal/mol   barrier 92.0 ± 0.7 kcal/mol
5. N#C[C@@]1(Cl)[C@@H]2CS[C@H]1C2; reaction energy -25.2 ± 0.6 kcal/mol   barrier 138.6 ± 0.6 kcal/mol


Reactions of C=CCC(=C)OC(C)CO
1. C=CC[C@@]1(C)OC[C@@H](C)O1; reaction energy -15.5 ± 0.4 kcal/mol   barrier 50.3 ± 0.4 kcal/mol
2. C/C=C\O.C=CCC(C)=O; reaction energy 3.6 ± 0.4 kcal/mol   barrier 50.6 ± 0.4 kcal/mol
3. C=C/C=C(/C)OC(C)CO; reaction energy -1.8 ± 0.4 kcal/mol   barrier 77.3 ± 0.4 kcal/mol
4. C=C(/C=C/C)OC(C)CO; reaction energy -4.3 ± 0.4 kcal/mol   barrier 80.5 ± 0.4 kcal/mol
5. C=CCC(=C)OC(=C)C.O; reaction energy 12.3 ± 0.4 kcal/mol   barrier 81.9 ± 0.4 kcal/mol
6. C=CC[C@@H]1COC[C@@H](C)O1; reaction energy -6.2 ± 0.4 kcal/mol   barrier 82.3 ± 0.4 kcal/mol


Reactions of C/N=C(\C=C/O)SC
1. CN/C(=C\C=O)SC; reaction energy -8.5 ± 0.6 kcal/mol   barrier 23.0 ± 0.6 kcal/mol
2. CN=C=CC=O.CS; reaction energy 22.9 ± 0.6 kcal/mol   barrier 38.0 ± 0.6 kcal/mol
3. C=N/C(=C\CO)SC; reaction energy 9.2 ± 0.6 kcal/mol   barrier 43.9 ± 0.6 kcal/mol


Reactions of CC(=N)C(C)(N)CN
1. C/C(N)=C(\C)N.C=N; reaction energy 25.2 ± 0.6 kcal/mol   barrier 42.7 ± 0.6 kcal/mol
2. C[C@]1(CN)N[C@@]1(C)N; reaction energy 14.8 ± 0.6 kcal/mol   barrier 57.2 ± 0.6 kcal/mol
3. C.CC(N)(C#N)CN; reaction energy 3.3 ± 0.6 kcal/mol   barrier 100.4 ± 0.6 kcal/mol
4. CC(=N)C(C)=N.CN; reaction energy 17.4 ± 0.6 kcal/mol   barrier 111.5 ± 0.6 kcal/mol


Reactions of BC1=COC1.SNC1=CCN1
1. [BH2-]=C1CO[C@@H]1[C@@H]1C[NH+]=C1NS; reaction energy -10.6 ± 0.8 kcal/mol   barrier 5.6 ± 0.8 kcal/mol
2. C=C([BH2-]C1C[NH+]=C1NS)C=O; reaction energy -51.3 ± 0.8 kcal/mol   barrier 19.4 ± 0.8 kcal/mol
3. C=C([BH2-][NH+](S)C1=CCN1)C=O; reaction energy -41.4 ± 0.8 kcal/mol   barrier 19.5 ± 0.8 kcal/mol


Reactions of C=C/C=C1/CN1.C=C1COC1N
1. C=C[C@@H](C1=NC1)[C@@]1(C)CO[C@H]1N; reaction energy -29.2 ± 0.8 kcal/mol   barrier 31.2 ± 0.9 kcal/mol


Reactions of CC1CN1CF.CCOPO
1. CCOPOCN(CC)CF; reaction energy -22.9 ± 0.8 kcal/mol   barrier 64.9 ± 0.8 kcal/mol


Reactions of CCC[C@@]1(CN)C[C@@H]1C
1. C/C=C/C(CN)CCC; reaction energy -5.4 ± 0.6 kcal/mol   barrier 71.9 ± 2.1 kcal/mol
2. CCCC(=CN)CCC; reaction energy -8.8 ± 0.6 kcal/mol   barrier 73.0 ± 2.1 kcal/mol


Reactions of CC1=C(/C(C)=C(\C)Br)C1
1. C=C(Br)/C(C)=C1/CC1C; reaction energy -6.3 ± 0.6 kcal/mol   barrier 41.3 ± 0.6 kcal/mol
2. C=CC(=C)/C(C)=C(\C)Br; reaction energy -25.5 ± 0.6 kcal/mol   barrier 68.8 ± 0.6 kcal/mol
3. C=C=C(C)/C(C)=C(\C)Br; reaction energy -12.1 ± 0.6 kcal/mol   barrier 84.1 ± 0.7 kcal/mol


Reactions of CC#CB(C)CCC(=O)CC
1. CC#CB(C)CC/C(O)=C/C; reaction energy 10.3 ± 0.8 kcal/mol   barrier 73.2 ± 0.8 kcal/mol